Calculated relative energies of isomers, kcal/mol (gas phase, electronic energies; best shapes found)

isomer,energy
C=C(Cl)C(=C=O)N=O,0.0
O=N/C(O)=C1C=C/1Cl,37.2 ± 2.1
O=NC(=O)C1=C(Cl)C1,38.4 ± 2.1
O=NC1=C=C(Cl)CO1,57.4 ± 2.1

isomer,energy
C[C@@H]1CN(C)C[C@H]1C=N,0.0
C=C(C)/C(=C/N)CNC,8.2 ± 0.6
C=C(C)/C(=C\N)CNC,11.9 ± 0.6
C=C(C)C(C=N)CNC,13.6 ± 0.6

isomer,energy
C=CC(=N)C=S,0.0
C=C=C(N)C=S,9.7 ± 0.4
C=C1C(=N)C1S,31.9 ± 0.4

isomer,energy
C/C=[N+](C)\C(SN)=C(/[O-])F,0.0
CC1OC(F)=C(SN)N1C,5.9 ± 0.7
C[C-]1OC(F)C(SN)=[N+]1C,12.2 ± 0.7